Easiest reactions found, calculated (gas phase, no zero-point energy; reactants and products apart; closed-shell steps only)

Reactant: CC(C)(C)CC(=O)OO.CO
Product: COC(=O)CC(C)(C)C.OO
Reaction energy: +1 ± 1 kcal/mol
Barrier: 39 ± 1 kcal/mol

Reactant: CCC1C=C(Cl)C(F)=NO1
Product: CC/C=C/C(Cl)=C(/F)N=O
Reaction energy: +21 ± 1 kcal/mol
Barrier: 32 ± 1 kcal/mol

Reactant: CCC1C=C(Cl)C(F)=NO1
Product: CCC1=CC(Cl)=C(F)NO1
Reaction energy: +8 ± 1 kcal/mol
Barrier: 49 ± 1 kcal/mol

Reactant: CCC1C=C(Cl)C(F)=NO1
Product: CCC12CC(Cl)=C(F)N1O2
Reaction energy: +9 ± 1 kcal/mol
Barrier: 61 ± 1 kcal/mol

Reactant: CCC1C=C(Cl)C(F)=NO1
Product: CC[C@]12C[C@@]1(Cl)C(F)=NO2
Reaction energy: +7 ± 1 kcal/mol
Barrier: 62 ± 1 kcal/mol

Reactant: CCC1C=C(Cl)C(F)=NO1
Product: C=C.FC1=NOC=CC1Cl
Reaction energy: +24 ± 1 kcal/mol
Barrier: 63 ± 1 kcal/mol

Reactant: CCC1C=C(Cl)C(F)=NO1
Product: CCN1OC=CC(Cl)=C1F
Reaction energy: +13 ± 1 kcal/mol
Barrier: 65 ± 2 kcal/mol

Reactant: O=CC(CBr)c1cccs1
Product: BrC/C=C1/CC=CS1.[C-]#[O+]
Reaction energy: +17 ± 1 kcal/mol
Barrier: 52 ± 1 kcal/mol

Reactant: O=CC(CBr)c1cccs1
Product: BrCC1=CO[C@H]2C=CS[C@@H]12
Reaction energy: +13 ± 1 kcal/mol
Barrier: 62 ± 1 kcal/mol

Reactant: O=CC(CBr)c1cccs1
Product: O=C/C(CBr)=C1\C=CCS1
Reaction energy: +8 ± 1 kcal/mol
Barrier: 96 ± 1 kcal/mol

Reactant: O=C=C(Cl)[C@]12SC[C@H]1S2
Product: O=C1SC2CSC2=C1Cl
Reaction energy: -33 ± 1 kcal/mol
Barrier: 12 ± 1 kcal/mol

Reactant: O=C=C(Cl)[C@]12SC[C@H]1S2
Product: O=C1SCC2SC2=C1Cl
Reaction energy: -22 ± 1 kcal/mol
Barrier: 29 ± 1 kcal/mol

Reactant: O=C=C(Cl)[C@]12SC[C@H]1S2
Product: C=CSC(=S)C(Cl)=C=O
Reaction energy: -11 ± 1 kcal/mol
Barrier: 37 ± 2 kcal/mol

Reactant: O=C=C(Cl)[C@]12SC[C@H]1S2
Product: O=C=C(Cl)C(=S)C1CS1
Reaction energy: -11 ± 1 kcal/mol
Barrier: 38 ± 1 kcal/mol

Reactant: O=C=C(Cl)[C@]12SC[C@H]1S2
Product: O=C/C(Cl)=C1/SCC1=S
Reaction energy: -17 ± 1 kcal/mol
Barrier: 43 ± 2 kcal/mol

Reactant: CC(C)[C@H]1OC=C[C@@H]1C
Product: C/C(=C/C=O)CC(C)C
Reaction energy: -1 ± 1 kcal/mol
Barrier: 66 ± 1 kcal/mol

Reactant: CC(C)[C@H]1OC=C[C@@H]1C
Product: C/C(=C/C(C)C)CC=O
Reaction energy: +3 ± 1 kcal/mol
Barrier: 68 ± 1 kcal/mol

Reactant: CC(C)[C@H]1OC=C[C@@H]1C
Product: C[C-]1C=C[OH+]C1C(C)C
Reaction energy: +75 ± 1 kcal/mol
Barrier: 85 ± 1 kcal/mol

Reactant: CC(C)[C@H]1OC=C[C@@H]1C
Product: CC(C)[C@H]1[OH+][C-]=C[C@@H]1C
Reaction energy: +71 ± 1 kcal/mol
Barrier: 86 ± 1 kcal/mol

Reactant: CCCC(C=O)C(F)(F)F
Product: C=CC.O/C=C/C(F)(F)F
Reaction energy: +31 ± 1 kcal/mol
Barrier: 60 ± 1 kcal/mol

Reactant: CCCC(C=O)C(F)(F)F
Product: CCCC(C=O)=C(F)F.F
Reaction energy: +24 ± 1 kcal/mol
Barrier: 70 ± 1 kcal/mol

Reactant: CCCC(C=O)C(F)(F)F
Product: C=O.CC/C=C/C(F)(F)F
Reaction energy: +29 ± 1 kcal/mol
Barrier: 74 ± 1 kcal/mol

Reactant: CCCC(C=O)C(F)(F)F
Product: CCC.O=C=CC(F)(F)F
Reaction energy: +23 ± 1 kcal/mol
Barrier: 86 ± 1 kcal/mol

Reactant: CCCC(C=O)C(F)(F)F
Product: CCCC(F)C(F)(F)C=O
Reaction energy: +16 ± 1 kcal/mol
Barrier: 106 ± 1 kcal/mol

Reactant: C[Si](C)(C)CC(C=O)CF
Product: C[Si](C)(C)O[C@H]1C[C@@H]1CF
Reaction energy: -8 ± 1 kcal/mol
Barrier: 52 ± 1 kcal/mol

Reactant: C[Si](C)(C)CC(C=O)CF
Product: C=C(C=O)C[Si](C)(C)C.F
Reaction energy: +4 ± 1 kcal/mol
Barrier: 58 ± 1 kcal/mol

Reactant: C[Si](C)(C)CC(C=O)CF
Product: C[Si](C)(C)C/C(=C/O)CF
Reaction energy: +6 ± 1 kcal/mol
Barrier: 69 ± 1 kcal/mol

Reactant: C[Si](C)(C)CC(C=O)CF
Product: C[Si]1(C)C[C@H](CF)[C@H](O)C1
Reaction energy: -5 ± 1 kcal/mol
Barrier: 76 ± 1 kcal/mol

Reactant: C[Si](C)(C)CC(C=O)CF
Product: C[Si](C)(C)F.O=CC1CC1
Reaction energy: -22 ± 1 kcal/mol
Barrier: 77 ± 1 kcal/mol

Reactant: C[Si](C)(C)CC(C=O)CF
Product: C=O.C[Si](C)(C)/C=C/CF
Reaction energy: +31 ± 1 kcal/mol
Barrier: 78 ± 1 kcal/mol

Reactant: C[Si](C)(C)CC(C=O)CF
Product: C[Si](C)(CC=O)CCCF
Reaction energy: -2 ± 1 kcal/mol
Barrier: 93 ± 1 kcal/mol

Reactant: C[Si](C)(C)CC(C=O)CF
Product: C[C@H](C=O)[C@H](F)[Si](C)(C)C
Reaction energy: +2 ± 1 kcal/mol
Barrier: 110 ± 1 kcal/mol

Reactant: C=[O+][O-].O=C(CCO)OO
Product: OCCC1(OO)OCOO1
Reaction energy: -40 ± 1 kcal/mol
Barrier: 2 ± 1 kcal/mol

Reactant: C=[O+][O-].O=C(CCO)OO
Product: O=C(CCO)OOCOO
Reaction energy: -46 ± 1 kcal/mol
Barrier: 6 ± 1 kcal/mol

Reactant: C=[O+][O-].O=C(CCO)OO
Product: OCCC1(O)OOCOO1
Reaction energy: -47 ± 1 kcal/mol
Barrier: 7 ± 1 kcal/mol

Reactant: C=[O+][O-].O=C(CCO)OO
Product: C=O.O=C(CC(O)O)OO
Reaction energy: -98 ± 1 kcal/mol
Barrier: 14 ± 1 kcal/mol

Reactant: C=[O+][O-].O=C(CCO)OO
Product: O=C(CC(O)COO)OO
Reaction energy: -53 ± 1 kcal/mol
Barrier: 28 ± 1 kcal/mol